Isomers by computed energy, kJ/mol (gas phase, no zero-point energy; best shapes found)

CC(C)=C1C=CC1=N  0
C#CC(=N)C=C(C)C  38 ± 2
C#C/C(N)=C\C(=C)C  43 ± 2
C=C(C)C1=C(N)C1=C  97 ± 2
CC#CC(N)=C=CC  100 ± 2
C#CC(N)=C=C(C)C  108 ± 2

C=C1CCNC2=NCNSC12  0
C=C1CCN/C(=N/CN)C1=S  39 ± 3
C=N/C(=N/CN)C(=S)C(=C)C  108 ± 3
C=C1[CH-]C[NH2+]/C(=N/CN)C1=S  274 ± 24